Calculated reaction path (electronic energies, gas phase; from a machine-learned potential, ±0.6 kcal/mol)

CCCC1(N)ON1CN → CCCC(=[NH2+])O[N-]CN (ring opening)

22
reactant, positions in Å
C 1.1 3.3 0.4
C 0.7 2.0 -0.4
C -0.0 1.0 0.5
C -0.3 -0.3 -0.2
N -1.2 -0.3 -1.3
O 0.9 -1.1 -0.3
N -0.2 -1.4 0.7
C -0.9 -2.7 0.2
N -0.3 -3.9 0.7
H 1.6 4.0 -0.3
H 0.2 3.8 0.7
H 1.7 3.1 1.2
H 0.2 2.2 -1.3
H 1.7 1.5 -0.7
H 0.5 0.8 1.4
H -1.0 1.4 0.8
H -1.2 0.6 -1.7
H -1.0 -1.0 -1.9
H -1.9 -2.6 0.7
H -1.1 -2.7 -0.8
H 0.6 -3.9 0.2
H -0.1 -3.8 1.7

22
transition state, 37.2 kcal/mol above the reactant
C 1.1 3.2 0.4
C 0.9 2.0 -0.5
C -0.2 1.1 0.1
C -0.3 -0.2 -0.7
N -0.9 -0.1 -1.9
O 0.2 -1.3 -0.4
N -0.5 -1.5 1.2
C -1.0 -2.7 1.0
N -0.1 -3.9 1.0
H 1.9 3.9 -0.0
H 0.2 3.8 0.5
H 1.5 2.9 1.4
H 0.6 2.4 -1.5
H 1.8 1.5 -0.6
H 0.1 0.8 1.1
H -1.1 1.6 0.1
H -1.3 0.8 -2.3
H -0.9 -0.9 -2.5
H -1.6 -2.8 1.9
H -1.7 -2.9 0.1
H 0.4 -3.9 0.1
H 0.6 -3.8 1.7

22
product, 26.8 kcal/mol relative to the reactant
C 1.1 3.2 0.4
C 0.8 2.1 -0.6
C 0.1 0.9 0.0
C -0.2 -0.2 -0.9
N 0.1 -0.2 -2.2
O -0.7 -1.3 -0.5
N -1.1 -1.3 1.0
C -1.5 -2.6 1.2
N -0.4 -3.7 1.3
H 1.6 4.0 -0.0
H 0.2 3.5 0.9
H 1.7 2.8 1.2
H 0.2 2.5 -1.4
H 1.8 1.7 -1.0
H 0.6 0.5 0.8
H -0.9 1.2 0.4
H 0.5 0.6 -2.6
H -0.2 -1.0 -2.8
H -2.0 -2.6 2.2
H -2.2 -3.0 0.5
H 0.0 -3.8 0.4
H 0.3 -3.3 1.9

Changing bonds at start, saddle and product (Å; atoms numbered as listed): C4–N7 1.43, 2.29, 2.33


CC[C@@H](C)[C@](C)([SiH3])C=N → C=C([SiH3])C(C)CC.C=N

26
reactant, positions in Å
C -1.9 2.1 0.5
C -1.4 0.8 0.1
C 0.1 0.7 0.2
C 0.6 1.0 1.6
C 0.7 -0.7 -0.3
C 2.2 -0.6 -0.4
Si 0.0 -1.1 -2.1
C 0.3 -1.8 0.7
N -0.7 -2.5 0.7
H -3.0 2.2 0.3
H -1.4 2.9 -0.0
H -1.8 2.3 1.6
H -1.7 0.6 -0.9
H -1.9 -0.0 0.8
H 0.5 1.4 -0.4
H 0.1 0.3 2.4
H 1.7 0.8 1.8
H 0.3 2.0 1.9
H 2.5 0.2 -1.1
H 2.7 -0.5 0.5
H 2.6 -1.6 -0.9
H 0.8 -2.1 -2.6
H -1.4 -1.5 -2.1
H 0.2 0.2 -2.9
H 1.1 -2.0 1.4
H -1.4 -2.2 0.0

26
transition state, 85.3 kcal/mol above the reactant
C -2.0 2.1 0.6
C -1.4 0.8 0.2
C 0.1 0.8 0.1
C 0.7 1.2 1.5
C 0.7 -0.6 -0.4
C 2.1 -0.6 -0.5
Si -0.1 -1.0 -2.1
C 0.5 -1.7 0.7
N -0.1 -2.9 0.5
H -3.1 2.1 0.5
H -1.6 3.0 0.0
H -1.8 2.4 1.7
H -1.8 0.6 -0.8
H -1.8 0.0 0.8
H 0.5 1.5 -0.6
H 0.2 0.7 2.3
H 1.8 1.0 1.6
H 0.6 2.3 1.6
H 2.8 0.1 -0.0
H 1.7 -2.0 0.7
H 2.6 -1.4 -1.2
H 0.7 -2.1 -2.7
H -1.5 -1.5 -2.0
H -0.0 0.2 -2.9
H 0.5 -1.3 1.7
H -0.7 -2.9 -0.3

26
product, 22.2 kcal/mol relative to the reactant
C -1.8 2.3 0.6
C -1.1 1.0 0.2
C 0.4 1.2 -0.2
C 1.1 1.8 0.9
C 0.9 -0.1 -0.7
C 2.0 -0.7 -0.2
Si 0.2 -0.9 -2.2
C -0.2 -2.9 1.3
N -0.7 -3.6 0.4
H -2.9 2.1 0.7
H -1.8 3.0 -0.2
H -1.4 2.7 1.5
H -1.6 0.5 -0.7
H -1.2 0.3 1.0
H 0.4 1.9 -1.0
H 1.1 1.2 1.8
H 2.2 1.9 0.7
H 0.7 2.8 1.2
H 2.5 -0.3 0.7
H 0.8 -3.3 1.7
H 2.4 -1.6 -0.5
H 1.1 -1.9 -2.8
H -1.1 -1.6 -1.9
H -0.1 0.1 -3.2
H -0.6 -2.0 1.7
H -1.6 -3.2 0.1

Changing bonds at start, saddle and product (Å; atoms numbered as listed): C5–C8 1.51, 1.55, 3.67; C6–H20 1.09, 1.86, 3.41; C8–H20 2.70, 1.19, 1.09